Lowest calculated barriers found (electronic energies, gas phase; products apart; closed-shell steps only; machine-learned potential)

Start: S=NOCC1=C(Br)C1
- C=C1CC1(Br)SN=O: activation energy 24.5 ± 2.1 kcal/mol, ΔE -26.0 ± 0.6 kcal/mol

Start: NC1=C(O)C=NSC1
- C=C(N)/C(O)=C/N=S: activation energy 52.7 ± 2.1 kcal/mol, ΔE 24.7 ± 2.1 kcal/mol
- NC1=CSNC=C1O: activation energy 54.1 ± 0.6 kcal/mol, ΔE 9.6 ± 0.6 kcal/mol
- N=C1CSN=CC1O: activation energy 63.5 ± 0.7 kcal/mol, ΔE 3.7 ± 0.6 kcal/mol
- N=C1CSNC=C1O: activation energy 68.4 ± 0.6 kcal/mol, ΔE 2.1 ± 0.6 kcal/mol

Start: C/N=C1/CSN=C(CO)O1
- CNC1=CSN=C(CO)O1: activation energy 61.5 ± 0.7 kcal/mol, ΔE 8.1 ± 0.7 kcal/mol
- C=NC(=C)O/C(CO)=N\S: activation energy 69.3 ± 2.2 kcal/mol, ΔE 27.8 ± 0.7 kcal/mol
- C/N=C1/CSN/C(=C/O)O1: activation energy 73.9 ± 0.7 kcal/mol, ΔE 18.3 ± 0.7 kcal/mol
- CNC12CSN=C(CO1)O2: activation energy 76.2 ± 0.7 kcal/mol, ΔE 27.4 ± 0.7 kcal/mol

Start: CC1=CCCN1CN
- C=N.CC1=NCCC1: activation energy 47.9 ± 0.6 kcal/mol, ΔE 13.4 ± 0.6 kcal/mol
- C=N.CC1=CCCN1: activation energy 59.2 ± 0.6 kcal/mol, ΔE 21.1 ± 0.6 kcal/mol
- CC1=[N+](CN)[CH-]CC1: activation energy 63.1 ± 0.6 kcal/mol, ΔE 32.3 ± 0.6 kcal/mol
- C[C@@H]1[C@@H]2CCN1CN2: activation energy 108.9 ± 0.6 kcal/mol, ΔE 1.9 ± 0.6 kcal/mol

Start: C=CCC(C)C(C)(C)CO
- C=CC.C=CC(C)(C)CO: activation energy 59.9 ± 0.4 kcal/mol, ΔE 21.4 ± 0.4 kcal/mol
- CC1CCCOCC1(C)C: activation energy 67.5 ± 0.4 kcal/mol, ΔE -11.0 ± 0.4 kcal/mol
- CC(C1CC1)C(C)(C)CO: activation energy 75.6 ± 2.1 kcal/mol, ΔE 4.6 ± 0.4 kcal/mol
- C=CCC(C)C(C)C.C=O: activation energy 90.6 ± 0.4 kcal/mol, ΔE 18.4 ± 0.4 kcal/mol
- C=C1CC(C)C(C)(C)C1.O: activation energy 102.2 ± 0.4 kcal/mol, ΔE -10.6 ± 0.4 kcal/mol
- C=CCC=C.CC(C)CO: activation energy 111.6 ± 0.4 kcal/mol, ΔE 23.1 ± 0.4 kcal/mol

Start: C=C=CC1(CONC)CCO1
- C=C=CC(=C)CONC.C=O: activation energy 49.1 ± 2.1 kcal/mol, ΔE 10.2 ± 0.8 kcal/mol
- C=C/C=C(\CC=O)CONC: activation energy 49.1 ± 2.1 kcal/mol, ΔE -32.9 ± 0.8 kcal/mol